Calculated barriers (gas phase, electronic energies; relative to separate molecules; closed-shell steps only; machine-learned potential, ±4 kJ/mol)

product, barrier (kJ/mol)

# CC(=O)O/C=C/N(C)C.c1c[nH]cn1
CC(=O)O[C@H]1[C@H](N(C)C)[C@@H]2C=N[C@H]1N2	122  ([4+2] cycloaddition)
CC(=O)OCC(N(C)C)n1ccnc1	145  (addition)
CC(=O)O[C@H](CN(C)C)[C@H]1C=NC=N1	235  (addition)

# CBC.CC(=O)OC=C=O
CB(C)O/C=C/OC(C)=O	42  (addition)

# C=CN(C)C.CNC
CN(C)CCN(C)C	231  (addition)
CNCC(C)N(C)C	316  (addition)